Computed reactant, transition state and product (gas phase, no zero-point energy; from a machine-learned potential, ±0.016 eV)

O=C(O)CC(=O)/C=C\O → O=C/C=C(\O)CC(=O)O ([1,5] hydrogen shift)

15
reactant, positions in Å
C -0.92 0.26 -1.11
C 0.16 -0.43 -0.30
O -0.06 -1.56 0.14
C 1.41 0.25 -0.08
C 2.39 -0.35 0.65
O 2.28 -1.55 1.18
C -2.17 0.47 -0.29
O -3.28 0.19 -0.63
O -1.87 1.05 0.89
H -1.19 -0.37 -1.96
H -0.58 1.23 -1.48
H 1.58 1.24 -0.47
H 3.34 0.13 0.84
H 1.38 -1.88 0.94
H -2.71 1.15 1.37

15
transition state, 0.17 eV above the reactant
C -0.91 0.22 -1.09
C 0.23 -0.36 -0.30
O 0.05 -1.53 0.19
C 1.43 0.32 -0.10
C 2.40 -0.34 0.66
O 2.20 -1.51 1.14
C -2.15 0.41 -0.25
O -3.26 0.13 -0.59
O -1.85 0.99 0.93
H -1.16 -0.45 -1.91
H -0.62 1.19 -1.51
H 1.61 1.30 -0.50
H 3.36 0.12 0.87
H 1.09 -1.74 0.75
H -2.69 1.08 1.40

15
product, +0.01 eV relative to the reactant
C -0.89 0.22 -1.08
C 0.25 -0.35 -0.30
O -0.00 -1.56 0.18
C 1.43 0.29 -0.09
C 2.46 -0.34 0.68
O 2.35 -1.47 1.18
C -2.13 0.42 -0.25
O -3.25 0.14 -0.59
O -1.84 0.99 0.94
H -1.15 -0.45 -1.90
H -0.60 1.19 -1.50
H 1.59 1.28 -0.49
H 3.40 0.22 0.83
H 0.81 -1.83 0.68
H -2.68 1.08 1.41

Bond lengths, start to saddle to product (Å; atoms in order): O6–H14 0.99, 1.20, 1.67; O3–H14 1.68, 1.20, 0.99